Computed reactant, transition state and product (electronic energies, gas phase; machine-learned potential, ±0.5 kcal/mol)

CO[C@@H]1CC[C@@]1(O)OC → CO.COC1CCC1=O (loss of methanol)

Reactant (Å):
C -2.44 0.95 0.75
O -1.44 0.20 1.43
C -0.72 -0.62 0.55
C 0.23 -1.63 1.20
C 1.27 -1.29 0.10
C 0.49 0.02 -0.14
O 1.03 1.04 0.65
O 0.24 0.44 -1.44
C 1.42 0.82 -2.13
H -2.91 1.60 1.48
H -3.19 0.29 0.31
H -2.01 1.56 -0.05
H -1.38 -1.08 -0.19
H -0.11 -2.66 1.28
H 0.55 -1.27 2.17
H 1.20 -1.95 -0.76
H 2.31 -1.18 0.41
H 0.30 1.40 1.17
H 2.11 -0.02 -2.21
H 1.91 1.65 -1.63
H 1.11 1.12 -3.13

Transition state (Å), 48 kcal/mol above it:
C 0.89 1.97 -1.76
O 1.68 0.97 -1.12
C 1.06 0.45 -0.00
C 1.79 -0.71 0.68
C 0.42 -1.41 0.93
C -0.13 -0.52 -0.19
O -0.50 -0.98 -1.36
O -1.60 0.20 0.10
C -2.43 -0.45 1.06
H 1.47 2.34 -2.59
H -0.04 1.54 -2.12
H 0.68 2.79 -1.07
H 0.79 1.24 0.72
H 2.38 -1.25 -0.06
H 2.39 -0.47 1.55
H 0.35 -2.48 0.74
H 0.02 -1.17 1.91
H -1.57 -0.34 -0.93
H -2.10 -0.18 2.06
H -2.40 -1.53 0.93
H -3.45 -0.09 0.92

Product (Å), at +11 kcal/mol:
C 1.19 1.74 -2.03
O 1.92 0.75 -1.34
C 1.21 0.24 -0.26
C 1.95 -0.80 0.61
C 0.67 -1.67 0.68
C 0.15 -0.85 -0.50
O -0.66 -1.05 -1.36
O -2.02 0.72 0.70
C -2.92 -0.03 1.50
H 1.83 2.10 -2.84
H 0.27 1.34 -2.45
H 0.95 2.58 -1.37
H 0.77 1.03 0.36
H 2.73 -1.28 0.03
H 2.36 -0.44 1.55
H 0.76 -2.74 0.52
H 0.07 -1.47 1.57
H -2.08 0.39 -0.20
H -2.77 0.29 2.53
H -2.72 -1.10 1.44
H -3.95 0.15 1.23

Changing bonds at start, saddle and product (Å; atoms numbered as listed): C6-O8 1.39, 1.67, 2.93; O7-H18 0.97, 1.32, 2.33; O8-H18 2.79, 1.16, 0.96